Isomers, calculated energies in kcal/mol (gas phase, no zero-point energy; best shapes found; ±0.7 kcal/mol)

CCC1=C(CS)[C@@H](C)[C@@H](N)O1 < CCC(=O)[C@H](CS)[C@@H](C)C=N < CC/C(O)=C(\CS)C(C)C=N
0.0, 2.7, 10.9

CCN/C(C=O)=C\N=C\O < CCNC1=COC1/N=C/O < CCN=C=COC/N=C/O
0.0, 30.0, 35.7

OCC1=C(F)OCCS1 < F[C@@H]1OCCS[C@]12CO2 < C=COC(F)C(=S)CO < C=CO/C(F)=C(\S)CO
0.0, 9.3, 15.5, 20.9

CC[C@@]12N=C[C@@H]1[C@H](OC)NO2 < C=N/C(=C\C(N=O)OC)CC < CCC1=NC[C@@H]1[C@@H](N=O)OC < C=N/C(=C/C(N=O)OC)CC < CC[C@@]12N=C[C@@H]1[C@H](OC)N2O
0.0, 16.5, 16.7, 17.1, 19.6

CC1(CN)C=C(O)CC1 < CCC(C)(C=C=O)CN < CCC(C)(C#CO)CN
0.0, 11.2, 41.0

C/C=C/C(=C=O)/C(C)=N/C < C/C=C\C(=C=O)/C(C)=N/C < C/N=C(\C)C1=CC(C)C1=O < C/N=C(\C)C1=C(O)C(C)=C1
0.0, 0.3, 2.0, 37.6